Easiest calculated reactions found for COCc1cccs1, by partner (electronic energies, gas phase; relative to separate molecules; from a machine-learned potential, ±0.7 kcal/mol)

- 1,3-butadiene → C=C[C@@H]1C[C@@H]2C=C[C@@]1(COC)S2 (barrier 32.4 kcal/mol, reaction energy -2.4 kcal/mol)
- pyridine → COCC1=C[C@@H]2[C@H]3C=C[C@H](N=C3)[C@@H]2S1 (barrier 39.8 kcal/mol, reaction energy 13.6 kcal/mol)
- methanethiol → COCC1(SC)C=CCS1 (barrier 42.0 kcal/mol, reaction energy -0.8 kcal/mol)
- hydroxyborane → COC[C@@H]1C=C[C@@H](BO)S1 (barrier 41.3 kcal/mol, reaction energy -13.7 kcal/mol)
- formic acid → COCC1=CC(OC=O)CS1 (barrier 39.6 kcal/mol, reaction energy 4.0 kcal/mol)
- phosphaethene → COC[C@@]12C=C[C@@H](PC1)S2 (barrier 18.6 kcal/mol, reaction energy -18.6 kcal/mol)